Lowest calculated barriers found (electronic energies, gas phase; reactants and products apart; closed-shell steps only; ±0.02 eV)

reaction, barrier, reaction energy (eV)
CC(O)/C=C/O.FC1C=CN1 >> C[C@H](O)C[C@@H](O)[C@H]1C=N[C@H]1F  1.47  -1.41
CC(C)(CS)OCBr >> Br.CC1(C)CSCO1  1.58  0.06
CC(C)(CS)OCBr >> C=C(C)CS.OCBr  2.56  0.77
CC(C)(CS)OCBr >> CC(C)=CS.OCBr  2.71  0.68
CC(C)(CS)OCBr >> CC(C)(O)CSCBr  3.29  -0.33
CC(C)(CS)OCBr >> C=S.CC(C)OCBr  3.52  1.19
CC(C)(CS)OCBr >> CCC(C)(S)OCBr  3.99  0.01
CCC(=O)[SiH3].CNCC(=N)O >> CCC=O.CN([SiH3])CC(=N)O  1.73  -0.68
CCC(=O)[SiH3].CNCC(=N)O >> CCC(=O)[SiH2]NC(O)CNC  2.07  -1.40
N[C@]1(Cl)OCC[C@@H]1P >> Cl.N=C1OCCC1P  0.45  0.37
N[C@]1(Cl)OCC[C@@H]1P >> N=C(Cl)C(P)CCO  2.69  0.41
N[C@]1(Cl)OCC[C@@H]1P >> N/C(Cl)=C(/P)CCO  3.19  0.61
CC(O)=C=CP(C)S >> C/C(O)=C\C=P(C)=S  1.15  -0.78
CC(O)=C=CP(C)S >> CC(=O)/C=C\P(C)S  2.09  -1.03
CC(O)=C=CP(C)S >> C#CC(C)O.C=PS  2.19  1.52
CC(O)=C=CP(C)S >> C=C=C(C)O.CP=S  2.51  0.96
C=C(C)C#C[C@](C)(Cl)[C@H](C)O >> C=C(C)C#C/C(C)=C(\C)O.Cl  2.43  0.42
C=C(C)C#C[C@](C)(Cl)[C@H](C)O >> C=CC(C)(Cl)C#CC(=C)C.O  3.22  0.78
C=C(C)C#C[C@](C)(Cl)[C@H](C)O >> C=C(C)C#CC(C)Cl.CC=O  3.96  0.76
CSC(C)(N)C(N)=O >> CSC(C)(N)C(=N)O  2.04  0.59
CSC(C)(N)C(N)=O >> CS[C@]1(C)N[C@@]1(N)O  2.62  1.52
CSC(C)(N)C(N)=O >> C=C(SC)C(N)=O.N  3.22  0.86
CSC(C)(N)C(N)=O >> CS[C@]1(N)C[C@]1(N)O  3.36  1.52
CSC(C)(N)C(N)=O >> CSC(C)N.N=C=O  4.07  0.78
C/C(C=O)=N/O.N#CNC=C=N >> C[C@](C=O)(NO)[C@@H](C#N)NC#N  0.53  -1.67